Calculated reactions, lowest barriers found (gas phase, electronic energies; reactants and products apart; closed-shell steps only)

C#CN=C=O.OC#CSCO

| product | barrier (kcal/mol) | reaction energy (kcal/mol) |
|---|---|---|
| O=C=N/C=C/C(=C=O)SCO | 19 ± 1 | -78 ± 1 |

Cc1noc(C)c1C

| product | barrier (kcal/mol) | reaction energy (kcal/mol) |
|---|---|---|
| CC(=O)C1(C)N=C1C | 56 ± 2 | 12 ± 1 |
| C=C1[OH+][N-]C(C)=C1C | 97 ± 1 | 73 ± 1 |
| C=C1ONC(C)=C1C | 102 ± 1 | 29 ± 1 |
| C=C=C(C)C(C)N=O | 137 ± 2 | 66 ± 1 |

CO[C@@H]1N[C@@]1(C)N

| product | barrier (kcal/mol) | reaction energy (kcal/mol) |
|---|---|---|
| COC(N)C(C)=N | 40 ± 1 | -16 ± 1 |

CNOC1=CN1.FC1PCSS1

| product | barrier (kcal/mol) | reaction energy (kcal/mol) |
|---|---|---|
| CNO[C@@H]1N[C@H]1P1CSS[C@@H]1F | 26 ± 1 | -69 ± 1 |

CCC(C)(S)C1CC1

| product | barrier (kcal/mol) | reaction energy (kcal/mol) |
|---|---|---|
| CC[C@@H]1S[C@]1(C)CC | 58 ± 1 | -14 ± 1 |
| C=C(CC)C1CC1.S | 61 ± 1 | 20 ± 1 |
| C=CCC(C)(S)CC | 71 ± 2 | -6 ± 1 |
| C1CC1.CCC(C)=S | 77 ± 1 | 19 ± 1 |
| CC.CC(=S)C1CC1 | 80 ± 1 | 14 ± 1 |
| C.CCC(=S)C1CC1 | 86 ± 2 | 12 ± 1 |

CC(=O)/C(Cl)=C(/C)N

| product | barrier (kcal/mol) | reaction energy (kcal/mol) |
|---|---|---|
| CC(=N)/C(Cl)=C(/C)O | 9 ± 1 | 6 ± 1 |
| CC1=C(Cl)C(C)(N)O1 | 42 ± 1 | 30 ± 1 |
| CC(=N)C(Cl)C(C)=O | 65 ± 1 | 11 ± 1 |
| C=C(O)/C(Cl)=C(/C)N | 67 ± 1 | 20 ± 1 |
| C=C(N)/C(Cl)=C(/C)O | 77 ± 1 | 18 ± 1 |

C/C=C(/S)C#N

| product | barrier (kcal/mol) | reaction energy (kcal/mol) |
|---|---|---|
| CCC(=S)C#N | 61 ± 1 | 2 ± 1 |

O=C(Br)C1(Cl)CCO1

| product | barrier (kcal/mol) | reaction energy (kcal/mol) |
|---|---|---|
| Cl.O=C(Br)C1=CCO1 | 51 ± 1 | 22 ± 1 |
| O=C1CCOC1(Cl)Br | 55 ± 1 | -11 ± 1 |
| C=C.O=C(Cl)C(=O)Br | 57 ± 1 | 8 ± 1 |
| C=C(Cl)C(=O)Br.C=O | 59 ± 2 | 13 ± 1 |
| O=C1OCCC1(Cl)Br | 63 ± 1 | -25 ± 1 |